Calculated reaction energies (gas phase, no zero-point energy; relative to the pair in contact; closed-shell steps only; machine-learned potential, ±0.3 kcal/mol)

C[C+:4](C)[CH3:5].[O:1]=[C:2]=[O:3]>>C[C:4]1(C)[C:2]([O:1][CH3:5])=[O+:3]1
broken C4–C5; formed O1–C5, C2–C4, O3–C4
reaction energy 40.5 kcal/mol